Isomers by computed energy, kJ/mol (gas phase, electronic energies; best shapes found)

isomer,energy
CCCOC(C)([O-])O,0
CCCOCC([O-])O,81 ± 1
[CH2-]C(O)(O)OCCC,163 ± 1

isomer,energy
CC1=[B-](C=[NH2+])CN1C=N,0
CC1B(C=N)CN1C=N,13 ± 3
C=C1/[B-](=C/N)CN1C=[NH2+],92 ± 3
CC1=[N+](C=N)C2[BH-]1C2N,109 ± 3
C=C1/[B-](=C\N)C[NH+]1C=N,146 ± 3

isomer,energy
C/C=C(/OC)C(C)CC,0
CC/C(C)=C(/CC)OC,8 ± 2
C=C[C@@H](OC)[C@@H](C)CC,21 ± 2
CCC(C)C1(OC)CC1,48 ± 2

isomer,energy
CC#CC(=N)Cl,0
CC(Cl)=C=C=N,36 ± 2
C=C=C=C(N)Cl,61 ± 2
CC1=C(Cl)C1=N,80 ± 2